Lowest calculated barriers found (electronic energies, gas phase; reactants and products apart; closed-shell steps only)

C=CNC(C)ON
* C[C@H]1NO[C@H](C)N1, activation energy 2.31 ± 0.02 eV; ΔE -0.57 ± 0.02 eV
* C[C@H]1NO[C@@H](C)N1, activation energy 2.44 ± 0.02 eV; ΔE -0.58 ± 0.02 eV

* * *

C=C([SiH3])NO.CC1(O)NN1F
* C=C([SiH3])[NH2+][O-].CC(=O)N(N)F, activation energy 0.57 ± 0.03 eV; ΔE +0.09 ± 0.03 eV
* C=C([SiH3])NO.CC1(O)N=N1.F, activation energy 1.57 ± 0.03 eV; ΔE -1.29 ± 0.03 eV
* C[C@]1(O)N[C@@]([SiH3])(NO)CN1F, activation energy 1.69 ± 0.09 eV; ΔE -2.34 ± 0.04 eV
* C[C@]1(OC[C@@H]([SiH3])NO)NN1F, activation energy 2.70 ± 0.03 eV; ΔE -0.32 ± 0.03 eV

* * *

C/C(OC=O)=C(/O)C(=O)CF
* C=C(OC=O)/C(O)=C(\O)CF, activation energy 1.66 ± 0.03 eV; ΔE +0.46 ± 0.03 eV
* CC(=O)/C(OC=O)=C(/O)CF, activation energy 1.67 ± 0.03 eV; ΔE -0.26 ± 0.03 eV
* C[C@]1(OC=O)C(=O)[C@]1(O)CF, activation energy 1.74 ± 0.03 eV; ΔE +1.32 ± 0.03 eV
* CC1=C(C(=O)CF)OC(O)O1, activation energy 1.75 ± 0.03 eV; ΔE +0.02 ± 0.03 eV
* C/C(OC=O)=C(O)\C(O)=C/F, activation energy 2.91 ± 0.03 eV; ΔE +0.46 ± 0.03 eV

* * *

CS[C@H](C)CC#C[C@H](C)F
* C=C=CC(C)F.C=CSC, activation energy 2.59 ± 0.03 eV; ΔE +1.02 ± 0.03 eV